[R]C1CN=NN1: computed barriers against R (electronic energies, gas phase; closed-shell steps only; lowest routes found; from a machine-learned potential, ±2 kJ/mol)

R = isopropyl: CC(C)C1CN=NN1 → CC(C)C(N)C=[N+]=[N-]

| R | barrier (kJ/mol) | reaction energy (kJ/mol) |
|---|---|---|
| methyl | 257 | 33 |
| cyclobutyl | 258 | 32 |
| silyl | 260 | 34 |
| isopropenyl | 262 | 34 |
| isopropyl | 263 | 34 |
| difluoromethyl | 263 | 25 |
| 2-furyl | 264 | 32 |
| formyl | 269 | 28 |
| fluoro | 273 | 20 |
| carboxy | 274 | 32 |
| trifluoromethoxy | 277 | 27 |
| trifluoromethyl | 277 | 26 |
| chloro | 281 | 23 |